Loss of formaldehyde, calculated (gas phase, electronic energies; products apart; closed-shell steps only; machine-learned potential)

barrier, reaction energy in kcal/mol
COCCC(=N)OCc1cccs1 | C=O.CCC(=N)OCc1cccs1 | 90 ± 2 | 9 ± 1
C/C=C(\S)C(C)CO | C/C=C(\S)CC.C=O | 94 ± 1 | 20 ± 1
C=C(C[SiH3])N(C)OC | C/N=C(\C)C[SiH3].C=O | 32 ± 1 | -25 ± 1
C=C(O)C(=O)C#CCO | C#CC(=O)C(=C)O.C=O | 84 ± 1 | 21 ± 1
CCC[Si](O)(CS)OC | C=O.CCC[SiH](O)CS | 79 ± 1 | 54 ± 1
CP(C)CC(=N)OC[N+](=O)[O-] | C=O.CP(C)CC(=N)ON=O | 60 ± 1 | 21 ± 1
COCN(CO)CF | C=O.CN(CO)CF | 76 ± 1 | 13 ± 1
COCOC(C)=N | C=O.CNC(C)=O | 75 ± 1 | -2 ± 1
CC(=N)OC[N+](=O)[O-] | C=O.CC(=N)ON=O | 59 ± 1 | 20 ± 1
COC(=C=S)/C(Br)=N/C(O)Cl | C=O.OC(Cl)/N=C(\Br)C#CS | 55 ± 1 | 22 ± 1
O=C(F)c1[nH]cnc1CO | C=O.O=C(F)c1cnc[nH]1 | 98 ± 1 | 22 ± 1
COC(=O)COC(=N)CCCO | C=O.CCC(=N)OCC(=O)OC | 96 ± 1 | 23 ± 1
CCP(COC)OC | C=O.CCPCOC | 83 ± 1 | 29 ± 1
COC(=N)CN(C)C | C=O.CN(C)CC=N | 93 ± 1 | 28 ± 1
CCC(C)/N=C(/C)CO | C/C=N/C(C)CC.C=O | 93 ± 1 | 17 ± 1